Ring closure (ring of 4), calculated (electronic energies, gas phase; closed-shell steps only; from a machine-learned potential)

reaction energy, barrier in kcal/mol
CC1=CSC1/C(=C\Cl)N=S | CC1=CS[C@H]1C1=NS[C@@H]1Cl | -14.5 ± 2.1 | 12.7 ± 2.1
CC(C)C(=N)/C=C/CF | CC(C)C1=CC(CF)N1 | 18.1 ± 0.6 | 47.0 ± 0.6
C=CC(=C)C(C)B(C)C | CB(C)C(C)C1=CCC1 | 9.1 ± 0.6 | 45.7 ± 0.6
C=C(C(C)=N)/C(O)=C/S | CC(=N)C1=C(O)C(S)C1 | 7.2 ± 0.6 | 39.0 ± 0.6
C=NC(=C=O)/C=C/N | N/C=C/C1=NCC1=O | -11.3 ± 0.6 | 22.4 ± 0.6
C=C(CBr)/N=N/C | CN1CC(CBr)=N1 | 8.5 ± 0.5 | 39.3 ± 0.5
C=C(C)/C(PC)=C(\C)CC | CCC1(C)CC(C)=C1PC | 3.3 ± 0.7 | 44.1 ± 0.7
C=C(Cl)C(S)=C=O | O=C1CC(Cl)=C1S | -2.1 ± 0.5 | 26.5 ± 0.5
C=C(Cl)C(=N)SC | CSC1=C(Cl)CN1 | 22.8 ± 0.5 | 50.6 ± 0.5
C=C(C=O)C(N)(N)NO | NC(N)(NO)C1=COC1 | 27.3 ± 0.7 | 57.1 ± 0.6
CC/C(=C\N=C(C)C)NN | CCC1(NN)C=NC1(C)C | 14.2 ± 0.8 | 44.9 ± 0.7
C=C(CB(N)OC)/N=C\O | COB(N)CC1=NC(O)C1 | 9.4 ± 0.7 | 52.3 ± 0.7